Reactions found by calculation (electronic energies, gas phase; reactants and products apart; closed-shell steps only; machine-learned potential)

reactant: C[C:1]#C[CH2:2][CH:3]=[NH:4]
product: C[CH:1]=C=[CH2:2].[CH:3]#[N:4]
bonds: broken C2–C3, N4–H5; formed C1–H5
reaction energy: 12 ± 1 kcal/mol
barrier: 44 ± 1 kcal/mol

reactant: C([CH3:1])#[C:2]C[CH:3]=[NH:4]
product: C(=[CH2:1])=[C:2]1C[CH:3]1[NH2:4]
bonds: broken C1–H5; formed C2–C3, N4–H5
reaction energy: 25 ± 1 kcal/mol
barrier: 55 ± 1 kcal/mol

reactant: C[C:1]#C[CH2:2][CH:3]=N
product: C[C:1](=C=[CH2:2])[CH:3]=N
bonds: broken C2–C3; formed C1–C3
reaction energy: -2 ± 1 kcal/mol
barrier: 73 ± 2 kcal/mol

reactant: C[C:1]#[C:2]CC=[NH:3]
product: C/[CH:1]=[C:2]1\CC=[N:3]1
bonds: broken N3–H4; formed C1–H4, C2–N3
reaction energy: -1 ± 1 kcal/mol
barrier: 92 ± 1 kcal/mol

reactant: CC/C(=C(\C(C)C)[NH2:3])[O:1][CH:2]=O
product: CC/C(=C(\C(C)C)[NH:3][CH:2]=O)[OH:1]
bonds: broken O1–C2, N3–H4; formed O1–H4, C2–N3
reaction energy: -8 ± 1 kcal/mol
barrier: 38 ± 1 kcal/mol

reactant: CC(C)/C(N)=[C:2](\[CH2:1]C)[O:3]C=[O:4]
product: C(=[O:3])[OH:4].CC(C)C(N)=[C:2]=[CH:1]C
bonds: broken C1–H5, C2–O3; formed O4–H5
reaction energy: 27 ± 1 kcal/mol
barrier: 59 ± 1 kcal/mol

reactant: CC(C)/C(N)=C(\C[CH3:1])O[CH:2]=[O:3]
product: CC(C)/C(N)=C1\C[CH2:1][CH:2]([OH:3])O1
bonds: broken C1–H4; formed C1–C2, O3–H4
reaction energy: 0 ± 1 kcal/mol
barrier: 89 ± 1 kcal/mol

reactant: CC[OH:3].CS[C:1](C)=[NH:2]
product: CC[O:3][C:1](C)(SC)[NH2:2]
bonds: broken O3–H4; formed C1–O3, N2–H4
reaction energy: -9 ± 1 kcal/mol
barrier: 40 ± 1 kcal/mol

reactant: CC[OH:3].C[C:1](=N)[S:2]C
product: CC[O:3][C:1](C)=N.C[SH:2]
bonds: broken C1–S2, O3–H4; formed C1–O3, S2–H4
reaction energy: -3 ± 1 kcal/mol
barrier: 47 ± 1 kcal/mol

reactant: CC[OH:3].CS[C:1](=N)[CH3:2]
product: CC[O:3][C:1](=N)SC.[CH4:2]
bonds: broken C1–C2, O3–H4; formed C1–O3, C2–H4
reaction energy: -4 ± 1 kcal/mol
barrier: 94 ± 1 kcal/mol

reactant: Clc1ccc(C[CH:1]=[NH:2])cc1.[FH:3]
product: Clc1ccc(C[CH:1]([NH2:2])[F:3])cc1
bonds: broken F3–H4; formed C1–F3, N2–H4
reaction energy: -18 ± 1 kcal/mol
barrier: 28 ± 1 kcal/mol

reactant: N=CC[c:1]1ccc(Cl)c[cH:2]1.[FH:3]
product: N=CC[C:1]1([F:3])C=CC(Cl)=C[CH2:2]1
bonds: broken F3–H4; formed C1–F3, C2–H4
reaction energy: 19 ± 1 kcal/mol
barrier: 60 ± 1 kcal/mol

reactant: N=CCc1ccc(Cl)[cH:2][cH:1]1.[FH:3]
product: N=CCC1=CC=C(Cl)[CH2:2][CH:1]1[F:3]
bonds: broken F3–H4; formed C1–F3, C2–H4
reaction energy: 19 ± 1 kcal/mol
barrier: 60 ± 1 kcal/mol

reactant: N=CC[c:1]1ccc(Cl)c[cH:2]1.[FH:3]
product: N=CC[C@H:1]1C=CC(Cl)=C[C@@H:2]1[F:3]
bonds: broken F3–H4; formed C1–H4, C2–F3
reaction energy: 22 ± 1 kcal/mol
barrier: 63 ± 1 kcal/mol

reactant: N=CCc1cc[c:1](Cl)[cH:2]c1.[FH:3]
product: N=CCC1=C[CH2:2][C:1](Cl)([F:3])C=C1
bonds: broken F3–H4; formed C1–F3, C2–H4
reaction energy: 19 ± 1 kcal/mol
barrier: 65 ± 1 kcal/mol

reactant: N=CCc1cc[c:1](Cl)[cH:2]c1.[FH:3]
product: N=CCC1=C[C@@H:2]([F:3])[C@H:1](Cl)C=C1
bonds: broken F3–H4; formed C1–H4, C2–F3
reaction energy: 21 ± 1 kcal/mol
barrier: 67 ± 1 kcal/mol

reactant: C[Si](C)(C)[C:1](C)=[NH:2].[CH:3]#[N:4]
product: C[Si](C)(C)[C:1]1(C)[NH:2][CH:3]=[N:4]1
bonds: formed C1–N4, N2–C3
reaction energy: 0 ± 1 kcal/mol
barrier: 46 ± 2 kcal/mol

reactant: CC([Si](C)(C)C)=[NH:1].[CH:2]#[N:3]
product: C/C([Si](C)(C)C)=[N:1]/[CH:2]=[NH:3]
bonds: broken N1–H4; formed N1–C2, H4–N3
reaction energy: -9 ± 1 kcal/mol
barrier: 48 ± 1 kcal/mol

reactant: C[Si](C)(C)[C:1](=N)[CH3:2].N#[CH:3]
product: C[Si](C)(C)[C:1](=N)[C:3]#N.[CH4:2]
bonds: broken C1–C2, C3–H4; formed C1–C3, C2–H4
reaction energy: -6 ± 1 kcal/mol
barrier: 76 ± 1 kcal/mol

reactant: CC(=N)[Si](C)(C)[CH3:1].[CH:2]#[N:3]
product: CC(=N)[Si](C)(C)[CH2:1][CH:2]=[NH:3]
bonds: broken C1–H4; formed C1–C2, H4–N3
reaction energy: -9 ± 1 kcal/mol
barrier: 90 ± 1 kcal/mol

reactant: CCO[PH:1]C=[C:2]=O
product: CCO/[P:1]=C/[CH:2]=O
bonds: broken P1–H3; formed C2–H3
reaction energy: -1 ± 1 kcal/mol
barrier: 34 ± 1 kcal/mol

reactant: CCO[PH:1][CH:2]=[C:3]=O
product: CCO[P:1]1[CH2:2][C:3]1=O
bonds: broken P1–H4; formed P1–C3, C2–H4
reaction energy: 16 ± 1 kcal/mol
barrier: 56 ± 1 kcal/mol

reactant: CCO[PH:1]C=[C:2]=[O:3]
product: CCO[P:1]1=C[C:2]=1[OH:3]
bonds: broken P1–H4; formed P1–C2, O3–H4
reaction energy: 19 ± 1 kcal/mol
barrier: 75 ± 1 kcal/mol

reactant: CCOP[CH:1]=C=[O:2]
product: CCOP[C:1]#C[OH:2]
bonds: broken C1–H3; formed O2–H3
reaction energy: 31 ± 1 kcal/mol
barrier: 92 ± 1 kcal/mol

reactant: COC(=O)[C:1](C)=[NH:2].[SH2:3]
product: COC(=O)[C:1](C)([NH2:2])[SH:3]
bonds: broken S3–H4; formed C1–S3, N2–H4
reaction energy: -15 ± 1 kcal/mol
barrier: 27 ± 1 kcal/mol

reactant: CO[C:1](C(C)=N)=[O:2].[SH2:3]
product: CO[C:1](C(C)=N)([OH:2])[SH:3]
bonds: broken S3–H4; formed C1–S3, O2–H4
reaction energy: 3 ± 1 kcal/mol
barrier: 40 ± 1 kcal/mol

reactant: CC(=N)[C:1](=O)[O:2]C.[SH2:3]
product: CC(=N)[C:1](=O)[SH:3].C[OH:2]
bonds: broken C1–O2, S3–H4; formed C1–S3, O2–H4
reaction energy: 10 ± 1 kcal/mol
barrier: 43 ± 1 kcal/mol

reactant: C=C1[C@@H](F)C(=[CH2:1])[CH2:2][Si@@H:3]1[CH3:4]
product: C=C(C(F)C([CH3:1])=[CH2:2])[SiH:3]=[CH2:4]
bonds: broken C2–Si3, C4–H5; formed C1–H5
reaction energy: 43 ± 1 kcal/mol
barrier: 63 ± 1 kcal/mol

reactant: C=C1[C@@H](F)C(=[CH2:1])[CH2:2][Si@@H]1C
product: C=C1[C@@H](F)C([CH3:1])=[CH:2][Si@@H]1C
bonds: broken C2–H3; formed C1–H3
reaction energy: -4 ± 1 kcal/mol
barrier: 75 ± 1 kcal/mol

reactant: C[Si@H]1CC(=[CH2:1])[C@H:4](F)[C:2]1=[CH2:3]
product: C[SiH](C/C([CH3:1])=[CH:4]/F)[C:2]#[CH:3]
bonds: broken C2–C4, C3–H5; formed C1–H5
reaction energy: 19 ± 1 kcal/mol
barrier: 79 ± 1 kcal/mol

reactant: C[Si@@H:3]1C(=[CH2:4])[C@@H](F)C(=[CH2:1])[CH2:2]1
product: C/[SiH:3]=C1\C(F)C(=[CH2:2])[CH2:1][CH2:4]1
bonds: broken C2–Si3; formed C1–C4
reaction energy: 26 ± 1 kcal/mol
barrier: 79 ± 1 kcal/mol